Calculated barriers (gas phase, no zero-point energy; relative to separate molecules; closed-shell steps only; machine-learned potential)

reaction, barrier (kJ/mol)
COC/[NH+]=C(/C)CN>>C=O.C=[NH+]C(C)CN,197 ± 2
COC/[NH+]=C(/C)CN>>C=[NH+]C(=C)CN.CO,214 ± 2
COC/[NH+]=C(/C)CN>>C/C=[NH+]/COC.C=N,254 ± 2
COC/[NH+]=C(/C)CN>>CNC/C(C)=[NH+]\CO,316 ± 3
COC/[NH+]=C(/C)CN>>C=O.C[NH2+]CC(C)=N,342 ± 3
O=CC#CCC[SiH2]F>>F[SiH]1CCC=C=CO1,171 ± 2
O=CC#CCC[SiH2]F>>F[Si@@H]1CCC2=C[C@H]2O1,230 ± 2
O=CC#CCC[SiH2]F>>OC=C=C=CC[SiH2]F,262 ± 2
O=CC#CCC[SiH2]F>>OC=C=C1CC1[SiH2]F,292 ± 2
O=CC#CCC[SiH2]F>>O=CC1=CCC1[SiH2]F,345 ± 2
O=C(N=S)C1(Cl)OCO1>>O=C1SN1C1(Cl)OCO1,110 ± 9
O=C(N=S)C1(Cl)OCO1>>ClC12OCOSN=C1O2,115 ± 9
O=C(N=S)C1(Cl)OCO1>>C=O.O=C(Cl)C(=O)N=S,158 ± 9
C#CB(N)CC.CCOC(=N)N>>CCB(N)/C=C/C(C)OC(=N)N,347 ± 9
C=C(N)[C@@](C)(N)[C@H](N)S>>C=C(N)[C@@](C)(N)[C@H]([NH3+])[S-],128 ± 3
C=C(N)[C@@](C)(N)[C@H](N)S>>C=C(N)C(C)(N)C=N.S,201 ± 3
C=C(N)[C@@](C)(N)[C@H](N)S>>CC(=N)[C@@](C)(N)[C@H](N)S,276 ± 3
C=C(N)[C@@](C)(N)[C@H](N)S>>C=C(N)C(=C)C(N)S.N,285 ± 3
C=C(N)[C@@](C)(N)[C@H](N)S>>C=C(N)C(C)N.NC=S,337 ± 3
CC(=S)/N=C\C/C=[NH+]/[O-]>>C/C(S)=N/[C@@H]1C[C@@H]1N=O,124 ± 3
CC(=S)/N=C\C/C=[NH+]/[O-]>>C/C([S-])=N/CCC=[N+]=O,191 ± 9
CC(=S)/N=C\C/C=[NH+]/[O-]>>CC(=S)N[C@@H]1C[C@@H]1N=O,211 ± 3
CC(=S)/N=C\C/C=[NH+]/[O-]>>CC(=S)/N=C\C[C]NO,236 ± 3
CC(=S)/N=C\C/C=[NH+]/[O-]>>CC(=S)/N=C1\CC1NO,325 ± 3
O=C=C=C=NC(O)S>>N#CC=C=O.O=CS,109 ± 2
O=C=C=C=NC(O)S>>N#CC=C=O.OC=S,116 ± 2
O=C=C=C=NC(O)S>>N=C=C=C=O.O=CS,147 ± 2
O=C=C=C=NC(O)S>>O.O=C=C=C=NC=S,174 ± 2
O=C=C=C=NC(O)S>>O=C=C=C=NC=O.S,181 ± 2
O=C=C=C=NC(O)S>>O=C(S)C#C/N=C\O,199 ± 3
CC(=S)C1CO1.OC1C/C1=C/Cl>>C=C(S[C@@H](Cl)[C@H]1C[C@H]1O)[C@H]1CO1,100 ± 4
CC(=S)C1CO1.OC1C/C1=C/Cl>>C[C@@H](S[C@@H](Cl)C1=C[C@H]1O)[C@H]1CO1,133 ± 4
CC(=S)C1CO1.OC1C/C1=C/Cl>>C[C@@H](SO[C@H]1C/C1=C/Cl)[C@@H]1CO1,224 ± 4